Calculated reactions, lowest barriers found (gas phase, electronic energies; reactants and products apart; closed-shell steps only; from a machine-learned potential)

From O=C(O)CCC(F)[N+](=O)[O-]

| product | reaction energy (kcal/mol) | barrier (kcal/mol) | kind |
|---|---|---|---|
| O=C(O)C/C=C/F.O=NO | 20 ± 1 | 51 ± 1 |  |
| O=C(O)C/C=C\F.O=NO | 19 ± 1 | 54 ± 1 |  |
| O=[N+](O)C(F)C/C=C(\[O-])O | 52 ± 2 | 58 ± 2 | [1,5] hydrogen shift |
| O=NOC(F)CCC(=O)O | -6 ± 1 | 61 ± 1 | [1,2] shift of a group |
| O=C(O)CC/C(F)=[N+](/[O-])O | 18 ± 1 | 70 ± 1 | [1,3] hydrogen shift |

From C=CC(C)(S)N(C#N)CC

| product | reaction energy (kcal/mol) | barrier (kcal/mol) | kind |
|---|---|---|---|
| CCN=C=NC/C=C(/C)S | 5 ± 1 | 38 ± 1 | [3,3] sigmatropic shift |
| CCN=C=NC/C=C(\C)S | 6 ± 1 | 39 ± 1 | [3,3] sigmatropic shift |
| C=CC(C)=S.CCNC#N | 12 ± 1 | 41 ± 1 |  |
| C=CC(C)=S.CCN=C=N | 16 ± 1 | 42 ± 1 |  |
| C/C=C(/C)S.C/C=N\C#N | 11 ± 1 | 46 ± 1 |  |
| C=CC(=C)S.CCN=C=N | 21 ± 1 | 51 ± 1 |  |
| C=C.C=CC(C)(S)N=C=N | 26 ± 1 | 59 ± 1 | loss of ethylene |
| C.C=CC(=S)N(C#N)CC | 5 ± 1 | 82 ± 1 | loss of methane |

From C=NOC(=O)COC(C)=O

| product | reaction energy (kcal/mol) | barrier (kcal/mol) | kind |
|---|---|---|---|
| C#N.CC(=O)OCC(=O)O | -33 ± 1 | 37 ± 1 | loss of hydrogen cyanide |
| C=NOC1(O)COC(=C)O1 | 26 ± 1 | 64 ± 1 |  |
| C=NO/C(O)=C\OC(C)=O | 25 ± 1 | 74 ± 1 | [1,3] hydrogen shift |
| C=C=O.C=NOC(=O)CO | 38 ± 1 | 76 ± 1 | loss of ketene |
| C=NOC(=O)COC(=C)O | 28 ± 1 | 76 ± 1 | [1,3] hydrogen shift |

From CC(=O)O/C=N/OC(C)=O

| product | reaction energy (kcal/mol) | barrier (kcal/mol) | kind |
|---|---|---|---|
| C=C=O.CC(=O)ONC=O | 26 ± 1 | 45 ± 1 | loss of ketene |
| C=C(O)O/N=C/OC(C)=O | 26 ± 1 | 74 ± 1 | [1,3] hydrogen shift |
| C=C(O)O/C=N/OC(C)=O | 24 ± 1 | 76 ± 1 | [1,3] hydrogen shift |

From CC1(C)CC[C@@H]2OC[C@@H]2C1

| product | reaction energy (kcal/mol) | barrier (kcal/mol) | kind |
|---|---|---|---|
| CC1(C)CC=CC(CO)C1 | -10 ± 1 | 63 ± 1 |  |
| C=O.CC1(C)CC=CCC1 | 9 ± 1 | 67 ± 2 | retro-[2+2] cycloaddition |
| C=CCC(C)(C)CCC=O | 2 ± 1 | 71 ± 2 |  |
| CC1(C)CCC=C(CO)C1 | -12 ± 1 | 101 ± 1 |  |

From CC(=O)O/N=C/c1cccs1

| product | reaction energy (kcal/mol) | barrier (kcal/mol) | kind |
|---|---|---|---|
| CC(=O)O.N#Cc1cccs1 | -32 ± 1 | 38 ± 1 | loss of acetic acid |
| C=C(O)O/N=C/c1cccs1 | 24 ± 1 | 74 ± 1 | [1,3] hydrogen shift |

From C/C=C(\C)NP.C[SiH](C)CO

| product | reaction energy (kcal/mol) | barrier (kcal/mol) | kind |
|---|---|---|---|
| C[C@@H](NP)[C@@H](C)OC[SiH](C)C | -11 ± 1 | 61 ± 1 | addition |
| C/C=C(\C)NP[Si](C)(C)CO.[H][H] | 0 ± 1 | 65 ± 1 |  |

From C=CC#CC(C)C=N

| product | reaction energy (kcal/mol) | barrier (kcal/mol) | kind |
|---|---|---|---|
| C#N.C=CC=C=CC | 8 ± 1 | 42 ± 1 | loss of hydrogen cyanide |
| CC=C=C=C(C)C=N | 1 ± 1 | 69 ± 1 | [1,5] hydrogen shift |
| CC=C=C1CC1C=N | 16 ± 1 | 80 ± 1 |  |

From CC(=O)C(C)F

| product | reaction energy (kcal/mol) | barrier (kcal/mol) | kind |
|---|---|---|---|
| C=CC(C)=O.F | 14 ± 1 | 63 ± 1 | loss of hydrogen fluoride |
| C=C(O)C(C)F | 11 ± 1 | 70 ± 1 | [1,3] hydrogen shift |
| C/C(O)=C(/C)F | 12 ± 1 | 73 ± 1 | [1,3] hydrogen shift |
| CC1CC1=O.F | 39 ± 1 | 79 ± 1 | loss of hydrogen fluoride |
| C[C@@]1(O)C[C@H]1F | 26 ± 1 | 81 ± 2 |  |
| CC(=O)CCF | 2 ± 1 | 91 ± 1 |  |
| C=C=O.CCF | 29 ± 1 | 93 ± 1 | loss of ketene |

From COC(=O)CC(F)Cl

| product | reaction energy (kcal/mol) | barrier (kcal/mol) | kind |
|---|---|---|---|
| COC(=O)/C=C/F.Cl | 18 ± 1 | 59 ± 1 | loss of hydrogen chloride |
| COC(=O)/C=C/Cl.F | 13 ± 1 | 63 ± 1 | loss of hydrogen fluoride |
| CO.O=C=CC(F)Cl | 43 ± 1 | 76 ± 1 | loss of methanol |
| COC(=O)C(F)CCl | 5 ± 1 | 86 ± 1 |  |
| C=O.O[C]CC(F)Cl | 90 ± 1 | 109 ± 1 | loss of formaldehyde |

From F/N=N\C(C1=CN1)=C(Cl)Cl

| product | reaction energy (kcal/mol) | barrier (kcal/mol) | kind |
|---|---|---|---|
| FC1NC1=C=C(Cl)Cl.N#N | -91 ± 1 | 15 ± 1 | loss of nitrogen |

From CNN(C)N(C)N=C=S

| product | reaction energy (kcal/mol) | barrier (kcal/mol) | kind |
|---|---|---|---|
| C/N=[N+](\C)[N-]C.N=C=S | -7 ± 1 | 8 ± 1 |  |
| C/N=N/C=S.C=NNC | 12 ± 1 | 44 ± 1 |  |
| CNN1CC(S)=NN1C | -8 ± 1 | 66 ± 1 |  |